Easiest reactions found, calculated (electronic energies, gas phase; products apart; ±0.6 kcal/mol)

{
 "reactant": "CP(C)C(=O)CCC=O",
 "reactions_kcal_mol": [
  {
   "product": "CP(C)C1(O)CC=CO1",
   "barrier": 41.4,
   "reaction_energy": 7.4
  },
  {
   "product": "CP(C)C1=CCC(O)O1",
   "barrier": 45.9,
   "reaction_energy": 3.9
  },
  {
   "product": "CP(C)C1CCC(=O)O1",
   "barrier": 59.4,
   "reaction_energy": -17.0
  },
  {
   "product": "CP(C)C(C=O)CC=O",
   "barrier": 70.3,
   "reaction_energy": 4.9
  },
  {
   "product": "CP(C)C(=O)C/C=C/O",
   "barrier": 71.8,
   "reaction_energy": 10.9,
   "type": "[1,3] hydrogen shift"
  },
  {
   "product": "CP(C)C(=O)C/C=C\\O",
   "barrier": 74.3,
   "reaction_energy": 6.2,
   "type": "[1,3] hydrogen shift"
  },
  {
   "product": "C=PC.O=CCCC=O",
   "barrier": 79.4,
   "reaction_energy": 34.3
  },
  {
   "product": "C=CC(=O)P(C)C.C=O",
   "barrier": 80.5,
   "reaction_energy": 34.8,
   "type": "loss of formaldehyde"
  }
 ]
}